Calculated reaction path (gas phase, electronic energies; ±0.5 kcal/mol)

CC1(C)CC12C=CC=[O+]2 → C=C(C)CC1=[O+]C=CC1

Start (Å)
C -1.497 -0.694 -1.204
C -0.925 -0.419 0.159
C -1.713 0.521 1.029
C -0.036 -1.392 0.779
C 0.675 -0.171 0.168
C 1.331 0.904 0.807
C 2.349 1.330 -0.024
C 2.290 0.499 -1.135
O 1.327 -0.387 -1.045
H -1.667 0.233 -1.749
H -0.865 -1.348 -1.797
H -2.461 -1.183 -1.063
H -1.855 1.483 0.544
H -1.256 0.671 2.005
H -2.695 0.076 1.191
H 0.033 -1.442 1.855
H 0.194 -2.302 0.242
H 1.062 1.310 1.769
H 3.047 2.132 0.132
H 2.885 0.467 -2.033

Saddle point (Å), 70.7 kcal/mol above the start
C -1.534 -0.675 -1.351
C -0.921 -0.522 0.013
C -1.354 0.546 0.903
C -0.145 -1.641 0.720
C 0.587 -0.477 0.223
C 0.938 0.782 1.027
C 1.750 1.522 0.039
C 2.037 0.668 -0.958
O 1.451 -0.564 -0.880
H -1.637 0.291 -1.843
H -0.890 -1.299 -1.967
H -2.513 -1.145 -1.291
H -1.863 1.414 0.488
H -0.089 1.353 1.188
H -1.509 0.374 1.964
H -0.279 -1.772 1.786
H -0.038 -2.546 0.139
H 1.339 0.685 2.037
H 2.171 2.502 0.171
H 2.721 0.791 -1.781

Product (Å), 7.0 kcal/mol from the start
C -1.780 -0.721 -1.455
C -1.499 -0.409 -0.020
C -2.181 0.473 0.713
C -0.331 -1.177 0.617
C 0.839 -0.338 0.346
C 1.410 0.758 1.159
C 2.469 1.293 0.253
C 2.467 0.564 -0.853
O 1.455 -0.448 -0.769
H -2.571 -0.081 -1.838
H -0.896 -0.584 -2.081
H -2.090 -1.760 -1.561
H -3.015 1.014 0.290
H 0.633 1.475 1.435
H -1.953 0.650 1.756
H -0.474 -1.277 1.689
H -0.212 -2.153 0.151
H 1.801 0.348 2.097
H 3.126 2.118 0.469
H 3.025 0.542 -1.770

Bond lengths, start to saddle to product (Å; atoms in order): C2–C5 1.62, 1.52, 2.37; C3–H14 1.09, 1.53, 3.07; C6–H14 2.86, 1.19, 1.09


C#C[C@@H]1N=C[C@@H]1/C=C/C → CC1C=C=C/N=C\C=C/1 ([3,3] sigmatropic shift)

Start (Å)
C 1.873 -2.160 0.741
C 1.955 -0.983 0.495
C 2.024 0.431 0.185
N 1.785 1.343 1.357
C 0.767 1.862 0.766
C 0.765 1.080 -0.515
C -0.394 0.199 -0.826
C -1.504 0.123 -0.091
C -2.652 -0.783 -0.396
H 1.805 -3.195 0.967
H 2.968 0.673 -0.300
H 0.149 2.664 1.155
H 1.052 1.668 -1.389
H -0.295 -0.430 -1.704
H -1.592 0.742 0.796
H -3.574 -0.216 -0.529
H -2.467 -1.358 -1.302
H -2.822 -1.481 0.424

Saddle point (Å), 24.8 kcal/mol above the start
C 0.677 -1.432 0.711
C 1.670 -0.671 0.641
C 2.051 0.605 0.257
N 1.750 1.678 1.223
C 0.700 2.100 0.625
C 0.544 1.355 -0.665
C -0.443 0.391 -0.941
C -0.980 -0.415 0.053
C -1.996 -1.475 -0.274
H 0.310 -2.369 1.077
H 2.939 0.753 -0.347
H 0.085 2.915 0.998
H 0.935 1.893 -1.523
H -0.547 0.065 -1.970
H -1.064 0.018 1.044
H -2.998 -1.046 -0.302
H -1.789 -1.923 -1.245
H -2.002 -2.266 0.474

Product (Å), -16.6 kcal/mol from the start
C -0.014 -0.915 1.231
C 1.207 -0.575 0.922
C 2.206 0.155 0.487
N 2.141 1.555 0.646
C 1.041 2.140 0.332
C -0.195 1.712 -0.368
C -1.006 0.636 -0.470
C -1.068 -0.727 0.167
C -0.991 -1.811 -0.913
H -0.294 -1.280 2.211
H 3.124 -0.240 0.079
H 1.046 3.214 0.502
H -0.556 2.554 -0.951
H -1.845 0.797 -1.141
H -2.053 -0.798 0.637
H -1.750 -1.656 -1.679
H -0.009 -1.785 -1.385
H -1.138 -2.797 -0.474

Bond lengths, start to saddle to product (Å; atoms in order): C3–C6 1.58, 1.92, 2.99; C1–C8 4.16, 2.05, 1.51